Retro-[4+2] cycloaddition, calculated (electronic energies, gas phase; products apart; closed-shell steps only; from a machine-learned potential)

barrier, reaction energy in kcal/mol
FC(=S)OC1=CCNCO1>>C=CC(=O)OC(F)=S.C=N  24.2 ± 0.7  16.3 ± 0.7
CC1=C=COCC1>>C=C.CC#CC=O  38.4 ± 0.3  4.0 ± 0.3
Cl[C@@]12C=C[C@@H]1OC2>>C=O.ClC1=CC=C1  55.7 ± 0.7  44.4 ± 0.5
COC1=COCSC1[SiH3]>>C=S.CO/C(C=O)=C\[SiH3]  36.4 ± 0.6  25.9 ± 0.6
OCC1=C=C(O)NCC1>>C=C.N=C(O)C#CCO  54.6 ± 0.6  20.9 ± 0.6
C#CC1C=C=CCC1>>C#C/C=C/C#C.C=C  43.1 ± 0.3  15.3 ± 0.3
COC1=C=NCCN1>>C=C.COC(=N)C#N  27.8 ± 0.6  -26.7 ± 0.6
F/C=C/C1=C=COCC1>>C#CC(=C)/C=C/F.C=O  38.4 ± 0.6  7.8 ± 0.6
CC1=C=COCC1>>C#CC(=C)C.C=O  37.7 ± 0.3  6.6 ± 0.3
CC1=NC(F)(Cl)SNC1>>C=C(C)/N=C(\F)Cl.N=S  57.8 ± 0.6  52.0 ± 2.1
CNC1SCCC(S)=C1C>>C=C(S)/C(C)=C/NC.C=S  52.9 ± 0.7  44.5 ± 0.7
CC1=C=C(N)CN=C1>>C#N.C=C(N)C#CC  35.9 ± 0.6  2.6 ± 0.6